Calculated reaction path (gas phase, electronic energies; ±0.03 eV)

C/C=C(/C(C)C)C(N)F → C/C=C(\C=N)C(C)C.F (loss of hydrogen fluoride)

Reactant (Å):
C -0.82 2.65 -0.59
C -0.92 1.22 -0.15
C -0.02 0.24 -0.30
C -0.22 -1.15 0.26
C -1.64 -1.43 0.73
C 0.76 -1.40 1.42
C 1.27 0.52 -1.03
N 1.80 -0.61 -1.69
F 2.20 1.05 -0.08
H -1.67 2.92 -1.21
H -0.83 3.30 0.28
H 0.09 2.87 -1.15
H -1.84 0.99 0.38
H 0.00 -1.85 -0.54
H -1.91 -0.81 1.58
H -1.72 -2.47 1.04
H -2.37 -1.26 -0.07
H 1.79 -1.22 1.14
H 0.67 -2.43 1.77
H 0.53 -0.74 2.25
H 1.15 1.31 -1.76
H 2.64 -0.37 -2.20
H 2.02 -1.36 -1.05

Transition state (Å), 1.60 eV above it:
C -0.74 2.64 -0.46
C -0.88 1.22 -0.03
C -0.11 0.16 -0.36
C -0.28 -1.20 0.27
C -1.71 -1.52 0.68
C 0.67 -1.31 1.47
C 1.00 0.37 -1.27
N 1.76 -0.59 -1.72
F 2.99 1.29 -0.84
H -1.62 2.95 -1.02
H -0.69 3.27 0.43
H 0.15 2.84 -1.05
H -1.70 1.03 0.65
H 0.01 -1.96 -0.47
H -2.05 -0.88 1.49
H -1.76 -2.55 1.04
H -2.40 -1.42 -0.16
H 1.70 -1.04 1.20
H 0.67 -2.33 1.87
H 0.35 -0.63 2.25
H 1.19 1.34 -1.69
H 2.68 -0.20 -1.95
H 1.71 -1.51 -1.31

Product (Å), at -0.05 eV:
C -1.00 2.62 -0.50
C -1.05 1.20 -0.04
C -0.14 0.22 -0.22
C -0.33 -1.17 0.35
C -1.77 -1.50 0.73
C 0.59 -1.39 1.55
C 1.10 0.49 -0.96
N 2.00 -0.36 -1.28
F 4.10 0.53 -2.56
H -1.90 2.85 -1.08
H -0.99 3.29 0.36
H -0.14 2.86 -1.12
H -1.95 0.95 0.51
H -0.04 -1.88 -0.44
H -2.10 -0.91 1.58
H -1.84 -2.55 1.01
H -2.45 -1.32 -0.10
H 1.63 -1.17 1.33
H 0.52 -2.42 1.90
H 0.28 -0.73 2.37
H 1.28 1.51 -1.28
H 3.36 0.15 -2.10
H 1.78 -1.30 -0.97

Bond lengths, start to saddle to product (Å; atoms in order): C7–F9 1.43, 2.23, 3.40; N8–H22 1.01, 1.03, 1.67; F9–H22 2.58, 1.88, 0.95


N=CC1(N)NCO1 → C=O.N=CC(=N)N (retro-[2+2] cycloaddition)

Reactant (Å):
N 0.08 -1.94 0.82
C -0.44 -1.29 -0.13
C -0.39 0.22 -0.13
N -1.68 0.74 -0.35
N 0.32 0.82 0.99
C 1.47 0.95 0.09
O 0.66 0.64 -1.05
H -0.00 -2.94 0.67
H -0.91 -1.74 -1.01
H -1.66 1.75 -0.35
H -2.09 0.40 -1.21
H 0.46 0.13 1.73
H 1.89 1.95 0.03
H 2.25 0.20 0.24

Transition state (Å), 1.41 eV above it:
N -0.02 -2.10 0.88
C -0.68 -1.40 0.04
C -0.53 0.07 0.08
N -1.47 0.78 -0.52
N 0.34 0.65 0.96
C 1.43 1.13 -0.01
O 0.96 0.86 -1.24
H -0.20 -3.09 0.75
H -1.35 -1.81 -0.71
H -1.26 1.76 -0.61
H -1.92 0.36 -1.32
H 0.70 -0.07 1.58
H 1.66 2.19 0.16
H 2.30 0.53 0.31

Product (Å), at -0.23 eV:
N -0.74 -2.27 1.59
C -1.16 -1.59 0.60
C -0.46 -0.34 0.21
N -1.02 0.30 -0.87
N 0.55 0.14 0.84
C 1.86 2.07 -0.64
O 1.33 1.99 -1.73
H -1.32 -3.09 1.75
H -2.04 -1.87 0.01
H -0.47 1.03 -1.30
H -1.57 -0.25 -1.50
H 0.75 -0.48 1.62
H 1.41 2.65 0.18
H 2.82 1.59 -0.43

Bond lengths, start to saddle to product (Å; atoms in order): C3–O7 1.46, 2.14, 3.51; N5–C6 1.47, 1.54, 2.77


CCC1=C(O)CNCO1 → C=C(O)C(=O)CC.C=N (retro-[4+2] cycloaddition)

Reactant (Å):
C -1.64 1.48 1.57
C -1.67 0.13 0.85
C -0.36 -0.20 0.22
C -0.13 -0.33 -1.10
O -1.17 -0.17 -2.00
C 1.24 -0.52 -1.67
N 2.27 -0.42 -0.64
C 1.81 -0.96 0.60
O 0.66 -0.30 1.13
H -2.60 1.68 2.04
H -0.87 1.48 2.34
H -1.43 2.28 0.86
H -2.44 0.12 0.08
H -1.91 -0.66 1.57
H -1.10 -0.86 -2.67
H 1.31 -1.50 -2.16
H 1.42 0.23 -2.43
H 2.52 0.56 -0.51
H 1.56 -2.01 0.44
H 2.58 -0.86 1.36

Transition state (Å), 1.62 eV above it:
C -1.47 1.22 1.36
C -1.80 -0.16 0.79
C -0.58 -0.77 0.16
C -0.23 -0.43 -1.17
O -0.93 0.60 -1.79
C 1.03 -0.83 -1.65
N 2.18 0.09 -0.52
C 2.31 -0.49 0.63
O 0.21 -1.46 0.85
H -2.33 1.65 1.86
H -0.66 1.15 2.08
H -1.17 1.90 0.56
H -2.60 -0.07 0.05
H -2.12 -0.83 1.58
H -1.13 0.34 -2.68
H 1.37 -1.81 -1.36
H 1.34 -0.50 -2.63
H 1.81 1.03 -0.46
H 2.66 -1.51 0.67
H 2.16 0.04 1.56

Product (Å), at 0.66 eV:
C -1.75 1.44 1.06
C -1.98 -0.05 0.77
C -0.77 -0.65 0.10
C -0.54 -0.33 -1.34
O -1.60 0.30 -1.93
C 0.61 -0.64 -1.95
N 3.54 -0.33 0.15
C 2.96 -0.99 1.08
O 0.03 -1.33 0.72
H -2.62 1.87 1.55
H -0.89 1.57 1.71
H -1.57 1.99 0.14
H -2.85 -0.16 0.12
H -2.15 -0.60 1.69
H -1.37 0.51 -2.83
H 1.40 -1.12 -1.40
H 0.77 -0.40 -3.00
H 3.44 0.67 0.32
H 2.97 -2.07 1.03
H 2.43 -0.54 1.91

Bond lengths, start to saddle to product (Å; atoms in order): C6–N7 1.46, 1.85, 3.63; C8–O9 1.43, 2.32, 2.97